Calculated reactions, lowest barriers found (electronic energies, gas phase; reactants and products apart; closed-shell steps only; machine-learned potential)

**CC1NCCOC1=S**

| product | reaction energy (kcal/mol) | barrier (kcal/mol) |
|---|---|---|
| C=CNC(C)C(=O)S | -4.2 ± 0.6 | 60.5 ± 0.6 |
| CC(C=S)NCC=O | 13.3 ± 0.6 | 73.7 ± 0.6 |
| C=CC(=S)OCCN | 7.1 ± 0.6 | 76.0 ± 0.6 |
| CC(=C=S)NCCO | 24.0 ± 0.6 | 77.1 ± 0.6 |
| C/C=[N+]1/CCOC1[S-] | 26.7 ± 0.6 | 90.4 ± 0.6 |

---

**CC(=C=N)/C(C)=N/O**

| product | reaction energy (kcal/mol) | barrier (kcal/mol) |
|---|---|---|
| C/C(C#N)=C(\C)NO | -11.6 ± 0.6 | 35.0 ± 0.6 |
| CC(=C=N)C(C)N=O | 21.2 ± 0.6 | 84.1 ± 0.6 |

---

**CC1CN=C1C#CF**

| product | reaction energy (kcal/mol) | barrier (kcal/mol) |
|---|---|---|
| C=N/C(C#CF)=C/C | -5.1 ± 0.6 | 34.5 ± 0.6 |
| C=CCN=C=C=CF | -9.1 ± 0.6 | 44.7 ± 0.6 |
| CC12CN1C2=C=CF | 15.5 ± 0.6 | 73.5 ± 0.6 |
| CC1C=NC1=C=CF | -9.8 ± 0.6 | 74.5 ± 0.6 |

---

**N#C/C(Cl)=C1\CCCN1**

| product | reaction energy (kcal/mol) | barrier (kcal/mol) |
|---|---|---|
| N=C=C(Cl)C1=CCCN1 | 34.4 ± 0.7 | 69.2 ± 0.7 |
| C=CCC(=N)C(Cl)C#N | 22.1 ± 0.6 | 80.6 ± 2.1 |
| C=N/C(CC)=C(\Cl)C#N | 22.6 ± 0.6 | 112.0 ± 0.7 |
| N=C=C(Cl)[C@@]12CC[C@@H]1N2 | 65.3 ± 0.6 | 120.9 ± 0.7 |

---

**C=C1C(=O)CCSC1C**

| product | reaction energy (kcal/mol) | barrier (kcal/mol) |
|---|---|---|
| C/C=C(/C)C(=O)CC=S | 17.3 ± 0.6 | 54.5 ± 0.6 |
| C/C=C(\C)C(=O)CC=S | 14.2 ± 0.7 | 55.9 ± 0.6 |
| C=C1C(O)=CCSC1C | 6.9 ± 0.6 | 64.7 ± 0.6 |
| C=C=C(O)CCSC=C | 46.2 ± 0.6 | 73.9 ± 0.6 |

---

**CCOC(C)N(C)CO**

| product | reaction energy (kcal/mol) | barrier (kcal/mol) |
|---|---|---|
| C/C=N/C.C=O.CCO | 32.6 ± 0.6 | 33.9 ± 0.6 |
| C=O.CCOC(C)NC | 19.2 ± 0.6 | 40.7 ± 0.6 |
| C=C.CC(O)N(C)CO | 17.5 ± 0.6 | 75.5 ± 0.6 |
| C=NC.CCOC(C)O | 15.2 ± 0.6 | 86.7 ± 0.6 |

---

**C=C=NC#CC(C)=N**

| product | reaction energy (kcal/mol) | barrier (kcal/mol) |
|---|---|---|
| C#CN=C=CC(C)=N | 0.3 ± 0.6 | 73.8 ± 0.6 |
| C=CN=C=C1CC1=N | 11.6 ± 0.6 | 74.3 ± 0.6 |
| C=C=N[C]C1CC1=N | 40.6 ± 0.6 | 83.2 ± 0.6 |
| C=C=N/C=C1/CC1=N | 13.9 ± 0.6 | 83.7 ± 2.1 |
| C#CN=C=C.CC#N | 8.8 ± 0.6 | 90.2 ± 0.6 |
| C=C=N/C=C1N=C/1C | 9.9 ± 0.6 | 93.7 ± 0.6 |

---

**C=C(C)NNC.CCC1=NC1Br**

| product | reaction energy (kcal/mol) | barrier (kcal/mol) |
|---|---|---|
| CC[C@@]1(C/C(C)=N\NC)N[C@@H]1Br | -35.1 ± 0.8 | 25.4 ± 0.8 |
| C/C=C1/[C@@H](Br)N1C[C@@H](C)NNC | -6.6 ± 0.8 | 45.5 ± 0.8 |

---

**FC1CN=NC1.O=C1SOC([O-])=C=[S+]1**

| product | reaction energy (kcal/mol) | barrier (kcal/mol) |
|---|---|---|
| O=C1SOC(=O)C(C2(F)CN=NC2)S1 | -75.8 ± 1.0 | 8.6 ± 1.0 |
| O=C1SOC(=O)[C@@H]([C@H]2N=NC[C@@H]2F)S1 | -77.0 ± 1.0 | 17.5 ± 1.0 |
| O=C1SOC(=O)[C@@]2(CN=NC[C@H]2F)S1 | -66.7 ± 1.0 | 45.7 ± 1.0 |

---

**COC1NCN1N**

| product | reaction energy (kcal/mol) | barrier (kcal/mol) |
|---|---|---|
| C=NN.COC=N | -4.9 ± 0.5 | 45.1 ± 0.6 |
| CO.NN1C=NC1 | 19.4 ± 0.5 | 52.5 ± 0.5 |
| CNCN(N)C=O | -32.6 ± 0.5 | 66.2 ± 0.5 |
| COC1N[CH-]N1[NH3+] | 72.1 ± 0.5 | 72.7 ± 0.5 |

---

**CCC(=O)C#[PH2].CN1OC=C1CCO**

| product | reaction energy (kcal/mol) | barrier (kcal/mol) |
|---|---|---|
| CCC(=O)C(P)OCCC1=CON1C | -61.9 ± 1.0 | 15.9 ± 1.0 |

---

**CCC#CC(O)(S)CN**

| product | reaction energy (kcal/mol) | barrier (kcal/mol) |
|---|---|---|
| CCC#CC(=S)CN.O | 9.5 ± 0.6 | 40.1 ± 0.6 |
| CCC#CC(=O)CN.S | 8.4 ± 0.6 | 45.6 ± 0.6 |
| CCC(S)=C=C(O)CN | -1.6 ± 0.6 | 54.0 ± 0.6 |
| CC/C=C1/SC1(O)CN | -11.6 ± 0.6 | 56.6 ± 0.6 |
| C#CCC.NCC(O)=S | 9.6 ± 0.6 | 61.6 ± 2.1 |